Calculated reactions (gas phase, electronic energies; relative to separate molecules; closed-shell steps only; from a machine-learned potential)

Reactions of O=CCB(O)S.SC1=CPCS1

| product | barrier (kcal/mol) | kind |
|---|---|---|
| OB(S)C[C@H](O)[C@H]1PCSC1=S | 15.5 ± 0.8 | addition |
| OB(S)CC(O)SC1=CPCS1 | 32.5 ± 0.9 | addition |
| OB(S)CCOP1C=C(S)SC1 | 52.9 ± 0.8 | addition |

Reactions of CNOCCC=O

| product | barrier (kcal/mol) | kind |
|---|---|---|
| C=N.O=CCCO | 59.2 ± 0.5 |  |
| C=CONC.C=O | 70.2 ± 0.5 | loss of formaldehyde |

Reactions of C=C[C@H](N)[C@](C)(N)C=N

| product | barrier (kcal/mol) | kind |
|---|---|---|
| C=[C-][C@H]([NH3+])[C@](C)(N)C=N | 70.2 ± 0.6 | [1,3] hydrogen shift |
| C=C[C@@H]1N[C@@H](N)[C@@]1(C)N | 72.7 ± 0.7 |  |
| C=CC=N.CC(N)C=N | 99.0 ± 0.6 |  |
| C=C.CC(N)(C=N)C=N | 103.7 ± 0.6 | loss of ethylene |

Reactions of OC(S)OCF

| product | barrier (kcal/mol) | kind |
|---|---|---|
| OC=S.OCF | 39.7 ± 0.4 |  |
| O=COCF.S | 39.9 ± 0.4 | loss of hydrogen sulfide |
| FCOC=S.O | 41.9 ± 0.4 | loss of water |
| O=CS.OCF | 45.4 ± 0.4 |  |
| O=C(S)OCF.[H][H] | 84.5 ± 0.4 | loss of hydrogen |